Isomers, calculated energies in kcal/mol (electronic energies, gas phase; best shapes found; ±0.6 kcal/mol)

isomer,energy
C[Si@@]1(F)S[C@H]2CN=C[C@H]21,0.0
C[Si]1=C(F)C=NCCS1,87.1
C[Si@@]12S[C@H]1CN=C[C@H]2F,101.2

isomer,energy
CC1(C)CSC1(C)F,0.0
C=C(C)C(C)(F)SC,6.3
C=C(F)C(C)(C)CS,7.0